Computed reactions and their energies (gas phase, no zero-point energy; from a machine-learned potential, ±0.4 kcal/mol)

Reactions of CC(=O)C1=C[C@H]2C[C@H]2O1

| product | reaction energy (kcal/mol) | kind |
|---|---|---|
| C=C/C=C\C(=O)C(C)=O | -8.9 |  |
| C=C1C=CC(C(C)=O)O1 | -12.6 |  |